[1,2] shift of a group, calculated (gas phase, no zero-point energy; closed-shell steps only)

reaction energy in kcal/mol
CNC(CC=S)(N=O)B(C)O>>CN/C(CC=S)=[N+](/[O-])B(C)O  -25.2 ± 0.8
O=CC(=O)[N+](=O)[O-]>>O=CC(=O)ON=O  -17.5 ± 0.5
O=C(C(=O)[N+](=O)[O-])C1CCC1>>O=NOC(=O)C(=O)C1CCC1  -14.4 ± 0.8
CS(=O)C(=O)C(=O)[N+](=O)[O-]>>CS(=O)C(=O)C(=O)ON=O  -14.7 ± 0.7
CC(N)=C=O>>CC([O-])=C=[NH2+]  18.8 ± 0.4
N#CC(=O)C=O>>[C-]#[N+]C(=O)C=O  14.3 ± 0.4
CSN(CBr)SC>>CS/S(C)=N\CBr  13.4 ± 0.5
CCC(=C=O)C[N+](=O)[O-]>>CCC(=C=O)CON=O  1.6 ± 0.6
CSC(=C=O)C[N+](=O)[O-]>>CSC(=C=O)CON=O  1.6 ± 0.6
COC1=CSSCC1C>>COC1=CS(=S)CC1C  10.9 ± 0.6
CCCC#CC#N>>[C-]#[N+]C#CCCC  29.0 ± 0.5
C1CCC2(CC2)SC1>>C1CC[S+]([C-]2CC2)C1  66.4 ± 0.6